Isomers, calculated energies in kcal/mol (gas phase, no zero-point energy; best shapes found; ±0.7 kcal/mol)

CS[C@@H](C)C(=S)[C@@](C)(F)Cl < CS/C(C)=C(/S)C(C)(F)Cl < CSC(C)(F)/C(S)=C(\C)Cl < CS/C(C)=C(\Cl)C(C)(F)S
0.0, 3.0, 3.4, 6.5

---

C=CC(C=C)=C(C)CBr < C=C/C(=C\C)C(=C)CBr < C=C/C(=C/C)C(=C)CBr < C=CC1=CCC1(C)CBr < C/C(CBr)=C1\C=CC1C < C=CC1(C=C)CC1CBr < C=CC1(C=C)[C@H](Br)[C@@H]1C
0.0, 0.3, 0.5, 4.1, 5.6, 11.2, 12.8

---

C=C=C(C)C(=C)BNC < C#C/C(C)=C(\C)BNC < C=C=C(C)C1(C)BN1C
0.0, 0.4, 31.7

---

CC#CC(C)(F)/C(S)=C/C=S < CC#C[C@@](C)(F)C(=S)[C@H]1CS1 < C=C(S)C(=S)C(C)(F)C#CC
0.0, 2.3, 4.7

---

CC[C@@H](CO)[C@@](C)(O)C(=N)S < CCC(COC)/C(O)=C(\N)S < CCC(COC)/C(O)=C(\[NH3+])[S-]
0.0, 12.8, 25.6

---

CC[Si](C)(C)N=C=[O+]C(C)(C)C < C=[N+](C1CC(C)(C)O1)[Si](C)(C)C < CC(C)(C)[O+]=C=NC[Si](C)(C)C
0.0, 10.7, 28.2